Calculated reactions, lowest barriers found (electronic energies, gas phase; ±3 kJ/mol)

{"reactant": "CO[C@@]12N=CC=C[C@@H]1[C@@H]2C", "reactions_kj_mol": [{"product": "C=CC1C=CCN=C1OC", "barrier": 142, "reaction_energy": -34}, {"product": "C=CC1(OC)C=CCC=N1", "barrier": 157, "reaction_energy": 14}]}